Calculated reaction energies (electronic energies, gas phase; relative to separate molecules; products apart, ions in contact; closed-shell steps only)

reaction, reaction energy (kcal/mol)
CC1=NCOC(=O)O1 -> C=NC(C)=O.O=C=O | -3.4 ± 0.6
CC1=NCOC(=O)O1 -> C=O.CC#N.O=C=O | 9.7 ± 0.6
CC1=NCOC(=O)O1 -> CC(=O)/N=C\OC=O | 11.7 ± 0.6
CC1=NCOC(=O)O1 -> C=C1NCOC(=O)O1 | 16.0 ± 0.6
COC(=O)C(C)(C)[OH2+] -> C[OH+]C(=O)C(C)(C)O | 11.8 ± 0.3
CC(C)[OH2+] -> CC(C)=[OH+].[H][H] | 14.6 ± 0.2
CC(C)[OH2+] -> CC1C[OH+]1.[H][H] | 48.8 ± 0.2
CC#CC(=N)C(=O)CCC -> CC#CC(=N)/C(O)=C/CC | 0.9 ± 0.7
CC#CC(=N)C(=O)CCC -> C=C=C=C(N)C(=O)CCC | 5.5 ± 0.7
CC#CC(=N)C(=O)CCC -> C/C=C1N=C/1C(=O)CCC | 23.1 ± 0.7
CC#CC(=N)C(=O)CCC -> CC/C=C1\OC(C)=CC1=N | -23.4 ± 0.7
CC(F)C(=O)PN(C)O -> C[C@@H](F)[C@@H](O)/P=[N+](/C)[O-] | 1.3 ± 0.6
CC(F)C(=O)PN(C)O -> C/N=P/C(=O)C(C)F.O | -17.2 ± 0.6
CC(F)C(=O)PN(C)O -> CC(F)C(O)=P.CN=O | 36.3 ± 0.6
CC(F)C(=O)PN(C)O -> CC(F)C(=O)O.CN=P | -22.4 ± 0.6
CC(F)C(=O)PN(C)O -> CC(F)/C(O)=P\N(C)O | 11.0 ± 0.6
CC(F)C(=O)PN(C)O -> C=NPC(=O)C(C)F.O | -18.4 ± 0.6
C=C[C@@H](C(N)=S)[C@H](O)F -> C=CC(C=O)C(N)=S.F | 12.3 ± 0.6
C=C[C@@H](C(N)=S)[C@H](O)F -> C=CCC(O)F.N=C=S | 15.7 ± 0.6
CC/N=C(/C)C#N -> C/C=N/C(C)=C=N | 26.3 ± 0.5
CC/N=C(/C)C#N -> C=C(C#N)NCC | 3.5 ± 0.5
CC/N=C(/C)C#N -> C=NC(C)=C=NC | 36.8 ± 0.5
CC/N=C(/C)C#N -> CC(=C=N)N1CC1 | 47.1 ± 0.5
NC(O)F -> F.NC=O | -0.6 ± 0.3
NC(O)F -> F.N=CO | 10.1 ± 0.3
NC(O)F -> N.O=CF | 7.3 ± 0.3
NC(O)F -> N=CF.O | 16.4 ± 0.3
NC(O)F -> NC(=O)F.[H][H] | 7.8 ± 0.3
COC1(C(C)C)C=C([O-])OC1=O -> COC(=O)/C(=C\C(=O)[O-])C(C)C | -4.2 ± 0.5
CNCNCCl.FCC#CN=S -> CNC[NH+](CCl)C(=C=N[S-])CF | -20.9 ± 2.2
C=C1OCNSC1=C -> C1NSC2=C(CC2)O1 | 5.5 ± 0.6
C=C1OCNSC1=C -> C=NSC(=C)C(C)=O | -6.3 ± 0.6
C=C1OCNSC1=C -> C=C(OC=N)C(C)=S | -7.7 ± 0.6
C=C1OCNSC1=C -> C=NSC(=C)C(=C)O | 5.9 ± 0.6
C=C1OCNSC1=C -> C=C1SNCCC1=O | -18.0 ± 0.6
C[BH-](C)/[NH+]=C(/C)C1CO1 -> CBNC(C)(C)C1CO1 | -25.7 ± 0.6
C[BH-](C)/[NH+]=C(/C)C1CO1 -> CB(C)NC1(C)CCO1 | -41.3 ± 0.6